Calculated relative energies of isomers, kcal/mol (gas phase, electronic energies; best shapes found; machine-learned potential, ±0.6 kcal/mol)

| isomer | energy |
|---|---|
| C[C@H]1[C@@H]2CNCP12 | 0.0 |
| CCC1=PCNC1 | 1.9 |
| CC1=CCNCP1 | 3.3 |
| C=CC1CNCP1 | 8.2 |

| isomer | energy |
|---|---|
| CC1=C[C@@H](F)O[C@@H]1Br | 0.0 |
| CC1=CO[C@H](F)[C@H]1Br | 0.3 |
| CC1=CO[C@@H](Br)[C@@H]1F | 6.6 |
| C/C(C=O)=C/C(F)Br | 10.8 |
| C[C@@]1(C=O)[C@H](F)[C@H]1Br | 21.1 |
| C[C@]1(C=O)[C@H](F)[C@H]1Br | 21.6 |

| isomer | energy |
|---|---|
| NCC1=NNCC1 | 0.0 |
| C=C/C(CN)=N\N | 15.3 |
| C/C=C(/CN)N=N | 18.1 |
| CC1NN=C1CN | 23.5 |

| isomer | energy |
|---|---|
| C1=C[C@@H]2C[C@H]1O[PH2]=N2 | 0.0 |
| C/C([O-])=C\C=C/[N+]#[PH2] | 8.3 |
| O[C@H]1C=C[C@@H](N=P)C1 | 8.9 |
| C1[C@H]2C[C@@H]3PN2O[C@H]13 | 39.5 |
| PN1O[C@H]2C=C[C@@H]1C2 | 46.2 |

| isomer | energy |
|---|---|
| C=C(N)C/C(C)=N/CC | 0.0 |
| C=C(C)N(CC)C(=C)N | 8.6 |
| C=C([NH-])[N+](CC)=C(C)C | 37.3 |
| C=C(C)[NH+](CC)C(=C)[NH-] | 45.9 |
| [CH-]=C([NH3+])N(CC)C(=C)C | 75.7 |

| isomer | energy |
|---|---|
| CC1=N[C@]2(C)S[C@@H]2C1 | 0.0 |
| CC1=NC(C)C=CS1 | 1.0 |
| C=C1NC(C)C=CS1 | 13.6 |
| C=C/C(C)=N\C(C)=S | 14.4 |
| C=C=NC(C)/C=C\S | 36.4 |
| CC1=N[C-](C)C=C[SH+]1 | 46.4 |

| isomer | energy |
|---|---|
| COC/[O+]=C(\C)B(O)O | 0.0 |
| C=[O+]COC(C)B(O)O | 11.1 |
| COC[OH+]C1(C)OB1O | 45.6 |

| isomer | energy |
|---|---|
| C=CC(=N)C#CCl | 0.0 |
| CC1=NC1=C=CCl | 20.0 |
| C=C1NC1=C=CCl | 29.8 |
| CC1=C(C#CCl)N1 | 48.7 |

| isomer | energy |
|---|---|
| CC1=C(F)/C(=N\O)C1 | 0.0 |
| C=C(C)/C(F)=C\N=O | 6.2 |
| CC1=C(F)C(N=O)C1 | 15.2 |
| CC1(N=O)CC=C1F | 16.3 |

| isomer | energy |
|---|---|
| C/C(=C\NC#CBr)C(N)=O | 0.0 |
| CC(/C=N\C#CBr)=C(\N)O | 13.9 |
| CC1=CN=C=C(Br)C1(N)O | 23.5 |